Calculated barriers (electronic energies, gas phase; relative to separate molecules; closed-shell steps only; machine-learned potential)

reactant: CO/C=C/OC
product: COC1COC1
barrier: 330 ± 1 kJ/mol

reactant: CO/C=C/OC
product: C#COC.CO
barrier: 335 ± 1 kJ/mol

* * *

reactant: C=C(O)C=C=O.CNN1CC1=S
product: CNN1CC1SCC(O)=C=C=O
barrier: 141 ± 4 kJ/mol

reactant: C=C(O)C=C=O.CNN1CC1=S
product: CC(=O)C=C=O.CNN1C=C1S
barrier: 195 ± 4 kJ/mol

* * *

reactant: C=NC1=CC1(O)CSCC
product: C=N[C]/C=C(/O)CSCC
barrier: 87 ± 3 kJ/mol

reactant: C=NC1=CC1(O)CSCC
product: C=N[C]/C=C(\O)CSCC
barrier: 116 ± 3 kJ/mol

reactant: C=NC1=CC1(O)CSCC
product: C=NC(=C)C(=O)CSCC
barrier: 144 ± 3 kJ/mol

reactant: C=NC1=CC1(O)CSCC
product: CCSCC1=CC/1=N/CO
barrier: 256 ± 3 kJ/mol

reactant: C=NC1=CC1(O)CSCC
product: C=NC1=CC/1=C\SCC.O
barrier: 266 ± 3 kJ/mol

* * *

reactant: ClC/C=C/OCc1ccc(Cl)cc1
product: C=C1C=CC(Cl)=C[C@H]1[C@H](C=O)CCl
barrier: 180 ± 4 kJ/mol

* * *

reactant: CC(=C=S)C1=C(C)C1
product: CC1=CC/1=C(/C)C=S
barrier: 225 ± 2 kJ/mol

reactant: CC(=C=S)C1=C(C)C1
product: C=C1C[C@]12C(=S)[C@H]2C
barrier: 359 ± 2 kJ/mol

* * *

reactant: N/C=C(\[BH2-]C(=S)Cl)C#[O+]
product: BC(=C=O)C=N.S=CCl
barrier: 176 ± 3 kJ/mol